Isomers by computed energy, eV (gas phase, no zero-point energy; best shapes found; from a machine-learned potential, ±0.02 eV)

isomer,energy
CC[Si](C)(O)Cl,0.00
C[Si](C)(Cl)CO,1.72
C[SiH](CO)CCl,3.69

isomer,energy
C/N=C/C(=N)C(=N)S,0.00
CN/C=C1/NNC1=S,1.28
C/N=C/C1=C(S)NN1,1.86

isomer,energy
C[C@@]1(O)CC[C@H](NN)C1,0.00
CCC(CC(C)=O)NN,0.10
CCC(/C=C(\C)O)NN,0.64

isomer,energy
O=C(Br)C#CC#CP,0.00
O=C1C(Br)=C1C#CP,0.67
PC1=C=C=C=C(Br)O1,2.84